Lowest calculated barriers found (gas phase, no zero-point energy; products apart; closed-shell steps only)

NO[C@H]1C[C@H](N)CN1

| product | reaction energy (kcal/mol) | barrier (kcal/mol) |
|---|---|---|
| NC1CC=NC1.NO | 14.9 ± 0.6 | 51.5 ± 0.6 |
| N.NOC1C=CCN1 | 16.7 ± 0.6 | 70.2 ± 0.6 |
| NO[C@H]1[CH-][C@H](N)C[NH2+]1 | 68.2 ± 0.6 | 80.7 ± 0.6 |
| CNC(CC=N)ON | 16.2 ± 0.6 | 99.2 ± 0.6 |

CC/N=C(\C)C(C)(Cl)CC

| product | reaction energy (kcal/mol) | barrier (kcal/mol) |
|---|---|---|
| C/C=C(C)/C(C)=N/CC.Cl | 16.9 ± 0.7 | 48.7 ± 0.7 |
| C=C(CC)/C(C)=N/CC.Cl | 18.4 ± 0.7 | 60.5 ± 0.7 |
| C=C.CCC(C)(Cl)C(C)=N | 20.7 ± 0.7 | 71.4 ± 0.7 |

[N-]=[N+]=C/C=C/C(F)(F)F

| product | reaction energy (kcal/mol) | barrier (kcal/mol) |
|---|---|---|
| FC(F)(F)C1C=CN=N1 | -7.4 ± 0.6 | 25.2 ± 0.6 |
| FC(F)(F)C1C=C1.N#N | -12.3 ± 0.6 | 33.7 ± 0.6 |
| FC(F)(F)/C=C/C1N=N1 | 11.8 ± 0.7 | 42.6 ± 2.1 |
| F/N=N\C=C/C=C(F)F | 42.8 ± 0.7 | 67.7 ± 0.6 |